Loss of methanol, calculated reaction energy and barrier (gas phase, electronic energies; products apart; closed-shell steps only; machine-learned potential, ±3 kJ/mol)

(reaction energy, barrier; kJ/mol)
- CO/C(O)=C(\CO)CF → CO.O=C=C(CO)CF: +69, 176
- COC(C)(S)C(=S)SC → C=C(S)C(=S)SC.CO: +72, 284
- COC(=O)C(C)ON → CC1ONC1=O.CO: +124, 258
- COC(=O)C=C=CCC1CCC1 → CO.O=C=C=C=CCC1CCC1: +197, 325
- C=C(C)COC(=N)OC → C=C(C)COC#N.CO: +115, 295
- C/C=C(\OC)C(N)NC → CC=C=C(N)NC.CO: +104, 343